Computed reactions and their energies (electronic energies, gas phase; relative to separate molecules; products apart, ions in contact; closed-shell steps only)

reactant: C#CCN(C)SC(O)O
product: C#CCN(C)SC=O.O
reaction energy: 0.16 ± 0.03 eV

reactant: C#CCN(C)SC(O)O
product: C=C=C.C=NSC(O)O
reaction energy: 0.52 ± 0.03 eV

reactant: C#CCN(C)SC(O)O
product: CN1CC=COC(O)S1
reaction energy: -0.99 ± 0.03 eV

reactant: CCO/C(N)=C(\C)Cl
product: C=C.CC(Cl)C(N)=O
reaction energy: -0.26 ± 0.02 eV

reactant: CCO/C(N)=C(\C)Cl
product: CCC(C)(Cl)C(N)=O
reaction energy: -1.48 ± 0.02 eV

reactant: CCO/C(N)=C(\C)Cl
product: CC(Cl)=C=N.CCO
reaction energy: 1.36 ± 0.02 eV

reactant: CCO/C(N)=C(\C)Cl
product: C=C=C(N)OCC.Cl
reaction energy: 1.54 ± 0.02 eV

reactant: C=C1CCC(N)C1=C=S
product: CC(=C=C=S)CCC=N
reaction energy: 0.84 ± 0.03 eV

reactant: C=C1CCC(N)C1=C=S
product: C=C1CC[C@H]2N[C@@]12C=S
reaction energy: 0.32 ± 0.03 eV

reactant: C=C1CCC(N)C1=C=S
product: C=C(C=C=S)CCC=N
reaction energy: 0.55 ± 0.03 eV

reactant: C=C1CCC(N)C1=C=S
product: C=C1CC=CC1=C=S.N
reaction energy: 0.55 ± 0.03 eV

reactant: CSN=C=C(Cl)CN
product: C=S.N#CC(Cl)CN
reaction energy: -0.25 ± 0.02 eV

reactant: CSN=C=C(Cl)CN
product: C=N.CSNC#CCl
reaction energy: 2.00 ± 0.02 eV

reactant: CSN=C=C(Cl)CN
product: CSN=C=C=CN.Cl
reaction energy: 0.76 ± 0.02 eV

reactant: CSN=C=C(Cl)CN
product: C=N.CSN=C=CCl
reaction energy: 1.15 ± 0.02 eV

reactant: CSN=C=C(Cl)CN
product: CSNC1=C(Cl)CN1
reaction energy: 0.16 ± 0.02 eV

reactant: C/C(N)=C/CN(N)S
product: C/C(N)=C/CN([NH3+])[S-]
reaction energy: 0.93 ± 0.02 eV

reactant: C/C(N)=C/CN(N)S
product: C/C(N)=C/CN=[NH2+].[SH-]
reaction energy: 1.28 ± 0.02 eV

reactant: C/C(N)=C/CN(N)S
product: C[C@H](N)[C@H]1CN(N)S1
reaction energy: 0.19 ± 0.02 eV

reactant: CNNC(C)=S.NC1=NOCC1
product: CNNC(C)SN1OCC=C1N
reaction energy: 1.08 ± 0.04 eV

reactant: COC([SiH3])C=S
product: CO/C=C\S[SiH3]
reaction energy: -0.77 ± 0.02 eV

reactant: COC([SiH3])C=S
product: C=O.[SiH3]/C=C\S
reaction energy: 0.31 ± 0.02 eV

reactant: COC([SiH3])C=S
product: C=O.[SiH3]/C=C/S
reaction energy: 0.24 ± 0.02 eV

reactant: COC([SiH3])C=S
product: CO.[SiH3]C=C=S
reaction energy: 0.30 ± 0.02 eV

reactant: CC(=O)C1S/C1=C(\C)N
product: CC(=O)/C=C1\SC1(C)N
reaction energy: -0.20 ± 0.03 eV

reactant: CC(=O)C1S/C1=C(\C)N
product: CC(=O)/C=C1/SC1(C)N
reaction energy: -0.19 ± 0.03 eV

reactant: CC(=O)C1S/C1=C(\C)N
product: CC(=O)SC=C=C(C)N
reaction energy: 0.19 ± 0.03 eV

reactant: CC(=O)C1S/C1=C(\C)N
product: C/C(O)=C1/S/C1=C(\C)N
reaction energy: 0.76 ± 0.03 eV

reactant: CC(=O)C1S/C1=C(\C)N
product: C=C(O)C1S/C1=C(\C)N
reaction energy: 0.45 ± 0.03 eV

reactant: C[C@H]1C[C@@H]1CC=C=S
product: C[C@@H]1[C@@H]2CC(=S)[C@H]1C2
reaction energy: -0.82 ± 0.02 eV

reactant: C[C@H]1C[C@@H]1CC=C=S
product: C#CS.C=C1CC1C
reaction energy: 2.20 ± 0.03 eV

reactant: C[C@H]1C[C@@H]1CC=C=S
product: CC/C=C/CC=C=S
reaction energy: -0.24 ± 0.02 eV

reactant: COCC1CC=CC1
product: CO[C@@H]1[C@H]2CC[C@@H]1C2
reaction energy: 0.48 ± 0.01 eV

reactant: COCC1CC=CC1
product: C[C@H]1C[C@H]2CO[C@@H]1C2
reaction energy: -0.69 ± 0.01 eV

reactant: NCC(O)(F)S.O=C(F)N1OO1
product: NCC(O)(F)[SH]=O.O=NC(=O)F
reaction energy: -2.56 ± 0.04 eV

reactant: NCC(O)(F)S.O=C(F)N1OO1
product: F.NCC(O)(F)SC(=O)N1OO1
reaction energy: -0.28 ± 0.04 eV

reactant: CC1CCOC(=O)O1
product: C=CCCOC(=O)O
reaction energy: 0.23 ± 0.01 eV

reactant: CC1CCOC(=O)O1
product: C/C=C/COC(=O)O
reaction energy: 0.17 ± 0.01 eV

reactant: CC1CCOC(=O)O1
product: C/C=C\COC(=O)O
reaction energy: 0.23 ± 0.01 eV

reactant: CC1CCOC(=O)O1
product: C=CC(C)OC(=O)O
reaction energy: 0.14 ± 0.01 eV

reactant: CC1CCOC(=O)O1
product: CC(=O)CCOC=O
reaction energy: 0.23 ± 0.01 eV

reactant: CC1CCOC(=O)O1
product: CC(CC=O)OC=O
reaction energy: 0.41 ± 0.01 eV